Computed reactions, easiest found (gas phase, no zero-point energy; relative to separate molecules; machine-learned potential, ±0.6 kcal/mol)

product, barrier, reaction energy (kcal/mol)

**CCBCN.SC#CCOCl**
CC/C(S)=C(/COCl)[BH-]1C[NH2+]1	19.7	-57.3
CC[BH-](CN)[S+]=C=CCOCl	44.0	-22.5
**C=C/C=C/NC.OC1(CS)OP1**
C=CCC(NC)POC(=O)CS	24.8	-39.4
**NC1=CC=CC1(N)S**
NC1=CC=CC1([NH3+])[S-]	27.2	14.7
NC1=C(N)C(S)C=C1	30.2	-2.6
N[C@@]12C=CC[C@]1(N)S2	31.5	-1.0
NC1(N)C=CC=C1S	48.2	-0.3
NC1=C(S)C(N)C=C1	55.1	-3.1
N[C@@]12CC=C[C@]1(S)N2	71.7	13.2
N=C1C=CCC1(N)S	83.4	-4.2